Computed reactions, easiest found (gas phase, no zero-point energy; products in contact; machine-learned potential, ±3 kJ/mol)

reaction, barrier, reaction energy (kJ/mol)
C/C(=N\[OH2+])Oc1ccccc1 -> C/C(=[NH+]\O)Oc1ccccc1 | 111 | -140
C/C(=N\[OH2+])Oc1ccccc1 -> C.ON=C=[O+]c1ccccc1 | 235 | +137